Loss of hydrogen cyanide, calculated reaction energy (electronic energies, gas phase; products apart; closed-shell steps only; from a machine-learned potential, ±0.6 kcal/mol)

(reaction energy; kcal/mol)
C=NN1C(=O)CN=NC1=O>>C#N.O=C1CN=NC(O)=N1  -8.1
C#C/C(N=C)=C(/Br)OC>>C#N.C=C=C=C(Br)OC  +11.2
C/C(P)=C(/CCl)OC=N>>C#N.C/C(P)=C(\O)CCl  +10.2
C=CCC(C)(Cl)CC=N>>C#N.C=CCC(C)(C)Cl  +7.6
CCC(CC=N)N[SiH3]>>C#N.CCC(C)N[SiH3]  +8.5
C=CC(CC)CC=N>>C#N.C=CC(C)CC  +7.5